Computed reactions and their energies (gas phase, no zero-point energy; products apart; ±1 kcal/mol)

From COP(=O)(CC(O)COC(C)=O)OC

| product | reaction energy (kcal/mol) |
|---|---|
| COP1(O)(OC)CC(COC(C)=O)O1 | 20.3 |
| C=C(O)CP(=O)(OC)OC.CC(=O)O | 7.8 |
| COP(=O)(CC(O)C=O)OC.C[C]O | 81.1 |